[1,5] shift of a group, calculated barrier and reaction energy (gas phase, no zero-point energy; closed-shell steps only; machine-learned potential)

(barrier, reaction energy; eV)
CC1C/C1=N/N=C\Cl → C=C1N=N[C@H](Cl)[C@H]1C: 1.80 ± 0.09, -1.36 ± 0.03
CC1=NC=CC1(C)N=C=O → CC1(C)N=CC=C1N=C=O: 1.64 ± 0.03, -0.29 ± 0.03
C=CC(Br)=C=C1CC1 → BrC1=CCCCC#C1: 1.90 ± 0.09, -0.44 ± 0.02
C[C@H](C=O)[C@@H]1CS1 → C[C@@H]1C=[O+]C[C@@H]1[S-]: 2.08 ± 0.02, 2.01 ± 0.09
C/C=C/N=C(/C)C(C)O → C/C=C(C)/N=C\C(C)O: 2.57 ± 0.03, 0.13 ± 0.03
C=C=C=C(F)C1C=CO1 → F/C1=C\O/C=C\CC#C1: 2.92 ± 0.03, 1.20 ± 0.03